Lowest calculated barriers found (gas phase, electronic energies; reactants and products apart)

Reactions of C=CC1=CCSCO1
- C=CC(=O)C=C.C=S: barrier 37 ± 1 kcal/mol; ΔE 30 ± 1 kcal/mol
- C1=C2OCSCC2C1: barrier 46 ± 1 kcal/mol; ΔE 14 ± 1 kcal/mol
- C=CC(C=C)OC=S: barrier 70 ± 1 kcal/mol; ΔE 15 ± 1 kcal/mol
- C/C=C1\C=CSCO1: barrier 83 ± 1 kcal/mol; ΔE -1 ± 1 kcal/mol
- C/C=C1/C=CSCO1: barrier 93 ± 1 kcal/mol; ΔE -3 ± 1 kcal/mol

Reactions of C#CC1=CC2(C)CN=C1CN2
- C#CC1=C(N=C)CNC(C)=C1: barrier 11 ± 1 kcal/mol; ΔE -52 ± 1 kcal/mol
- C#C[C@H]1[C@H]2[C@@]13CN[C@@]2(C)C=N3: barrier 52 ± 1 kcal/mol; ΔE 2 ± 1 kcal/mol
- C#CC1=CC2(C)C=[NH+][C-]1CN2: barrier 61 ± 2 kcal/mol; ΔE 3 ± 1 kcal/mol

Reactions of CC(Br)CCC=O
- Br.C=CCCC=O: barrier 51 ± 1 kcal/mol; ΔE 25 ± 1 kcal/mol
- Br.C/C=C/CC=O: barrier 51 ± 1 kcal/mol; ΔE 23 ± 1 kcal/mol
- Br.C/C=C\CC=O: barrier 57 ± 1 kcal/mol; ΔE 24 ± 1 kcal/mol
- CCC(Br)CC=O: barrier 70 ± 1 kcal/mol; ΔE 2 ± 1 kcal/mol
- CC(Br)C/C=C/O: barrier 72 ± 1 kcal/mol; ΔE 10 ± 1 kcal/mol
- O=CCCCCBr: barrier 73 ± 1 kcal/mol; ΔE 3 ± 1 kcal/mol
- O[C@H]1CC[C@@H](Br)C1: barrier 82 ± 1 kcal/mol; ΔE -4 ± 1 kcal/mol

Reactions of CSC(C)(C)N.FC1=NCNO1
- CSC(C)(C)NC1=NCNO1.F: barrier 26 ± 1 kcal/mol; ΔE -16 ± 1 kcal/mol
- CSC(C)(C)NC1(F)NCNO1: barrier 37 ± 1 kcal/mol; ΔE -17 ± 1 kcal/mol
- CSC(C)(C)N/C(F)=N\CNO: barrier 43 ± 1 kcal/mol; ΔE -11 ± 1 kcal/mol

Reactions of CC(N)(O)CNCCO
- CC(=O)CNCCO.N: barrier 39 ± 1 kcal/mol; ΔE 9 ± 1 kcal/mol
- CC(=N)CNCCO.O: barrier 59 ± 1 kcal/mol; ΔE 13 ± 1 kcal/mol
- C=C(N)CNCCO.O: barrier 67 ± 1 kcal/mol; ΔE 16 ± 1 kcal/mol
- C/C(O)=C/NCCO.N: barrier 71 ± 1 kcal/mol; ΔE 15 ± 1 kcal/mol

Reactions of C=NC(=S)C#N.NC1(N)CC1Cl
- C/N=C(/C#N)SC1(Cl)CC1(N)N: barrier 46 ± 1 kcal/mol; ΔE -25 ± 1 kcal/mol

Reactions of OC1(Br)CC(=C=C=S)C1=S
- Br.O=C1CC(=C=C=S)C1=S: barrier 36 ± 2 kcal/mol; ΔE 12 ± 2 kcal/mol
- O=C(Br)CC(=C=S)C=C=S: barrier 40 ± 1 kcal/mol; ΔE -24 ± 1 kcal/mol
- Br.OC1=CC(=C=C=S)C1=S: barrier 43 ± 2 kcal/mol; ΔE 12 ± 1 kcal/mol
- C=C(C#C[S-])C(=S)C(=[OH+])Br: barrier 44 ± 2 kcal/mol; ΔE 19 ± 2 kcal/mol
- CC(=C=C=S)C(=S)C(=O)Br: barrier 78 ± 1 kcal/mol; ΔE -17 ± 1 kcal/mol

Reactions of CC1CSC1=S.FC1=NC1Br
- C[C@H]1CS[C@@H]1S[C@]1(F)N=C1Br: barrier 30 ± 1 kcal/mol; ΔE -13 ± 1 kcal/mol
- CC1=C(SN2[C@H](F)[C@H]2Br)SC1: barrier 35 ± 1 kcal/mol; ΔE -10 ± 1 kcal/mol
- C[C@H]1CS[C@@]12S[C@]2(Br)C(=N)F: barrier 50 ± 1 kcal/mol; ΔE -46 ± 1 kcal/mol
- C[C@]1([C@H](Br)C(=N)F)CSC1=S: barrier 64 ± 1 kcal/mol; ΔE -60 ± 1 kcal/mol